Easiest reactions found, calculated (gas phase, no zero-point energy; reactants and products apart; closed-shell steps only; machine-learned potential)

Reactions of CC1C=C1S.CCSNOC
* CCS(=N)SC1=CC1C.CO, activation energy 20.1 ± 0.8 kcal/mol; ΔE = -18.1 ± 0.8 kcal/mol
* CCC=C=S.CCSNOC, activation energy 38.8 ± 0.8 kcal/mol; ΔE = -29.1 ± 0.8 kcal/mol
Reactions of BrC1=N[C@H]2C[C@@H]12.NC1=CCN[C]1
* NC1=CCN[C@]12N1[C@H]3C[C@H]3[C@@]12Br, activation energy 1.1 ± 0.8 kcal/mol; ΔE = -41.1 ± 0.8 kcal/mol  ([2+1] cycloaddition)
* NC1=CCN[C@@]12N1[C@H]3C[C@H]3[C@@]12Br, activation energy 1.3 ± 0.8 kcal/mol; ΔE = -43.6 ± 0.8 kcal/mol  ([2+1] cycloaddition)
Reactions of C#CC1(C(C)C)CN1
* C#CC(C=N)C(C)C, activation energy 57.3 ± 2.1 kcal/mol; ΔE = -12.4 ± 0.6 kcal/mol
* C=C=C1CN1.C=CC, activation energy 66.2 ± 0.6 kcal/mol; ΔE = +38.5 ± 0.6 kcal/mol  (loss of propene)
* C=C1N2CC12C(C)C, activation energy 87.0 ± 0.6 kcal/mol; ΔE = +7.7 ± 0.6 kcal/mol
* C#C.CC(C)C1=NC1, activation energy 91.6 ± 0.6 kcal/mol; ΔE = +31.9 ± 0.6 kcal/mol  (loss of acetylene)
* C=C=C(C=N)C(C)C, activation energy 94.1 ± 2.1 kcal/mol; ΔE = -17.8 ± 0.6 kcal/mol
Reactions of CSC(O)C=S
* CSC(=O)CS, activation energy 32.9 ± 0.4 kcal/mol; ΔE = -17.9 ± 0.4 kcal/mol
* C=S.O/C=C/S, activation energy 37.4 ± 0.4 kcal/mol; ΔE = +29.0 ± 0.4 kcal/mol
* CSS/C=C\O, activation energy 38.4 ± 2.0 kcal/mol; ΔE = -7.4 ± 0.4 kcal/mol  ([1,3] shift of a group)
* CS.O=CC=S, activation energy 52.5 ± 0.4 kcal/mol; ΔE = +18.8 ± 0.4 kcal/mol  (loss of methanethiol)
* CS[C@H]1O[C@@H]1S, activation energy 53.6 ± 0.4 kcal/mol; ΔE = +16.2 ± 0.4 kcal/mol
* CS/C(O)=C\S, activation energy 64.1 ± 0.4 kcal/mol; ΔE = +1.1 ± 0.4 kcal/mol  ([1,3] hydrogen shift)